Lowest calculated barriers found (gas phase, no zero-point energy; relative to separate molecules; products apart, ions in contact; closed-shell steps only; from a machine-learned potential)

product, barrier, reaction energy (kJ/mol)

**CN(NF)C1CC1**
C=CCN(C)NF	298 ± 9	-17 ± 2

**C[C@H]1C[C@H](N)N1.S=C(Cl)C1CS1**
CC1CC(N)[NH+]1SC/C=C(/[S-])Cl	146 ± 9	+5 ± 4
CC1CC(N)[NH+]1C(C[S-])C(=S)Cl	171 ± 9	-11 ± 4

**ClC[C@]12CCO[C@H]1C2**
Cl[C@@]12CCO[C@@H](C1)C2	236 ± 3	-16 ± 2
O=CCC1(CCl)CC1	282 ± 9	-11 ± 2
CC1(CCl)[CH-][O+]=CC1	295 ± 2	+149 ± 2
CC1OCC/C1=C\Cl	307 ± 9	-42 ± 2
CC1OCC=C1CCl	310 ± 2	-42 ± 2
ClC=C1CCOCC1	329 ± 9	-46 ± 2
OCCC1(CCl)C=C1	336 ± 2	+145 ± 2
C=C[C@]1(CCl)C[C@@H]1O	356 ± 9	+39 ± 2
ClCC1=CCOCC1	400 ± 2	-45 ± 2

**C=C1C(=O)NNCC1(S)Cl**
C=C1C(=O)NNCC1=S.Cl	147 ± 3	+47 ± 3  (loss of hydrogen chloride)
C=C(C(=N)O)C(S)(Cl)C=N	324 ± 3	+5 ± 3
C[C@]12C(=O)NN1C[C@]2(S)Cl	396 ± 3	+110 ± 3

**[CH2-]C(N)C#N**
C=CN.[C-]#N	28 ± 1	-136 ± 1  (dissociation)
C=C([NH-])C#N.[H][H]	123 ± 2	-25 ± 2  (loss of hydrogen)
NC1[C-]=NC1	220 ± 1	+135 ± 2  (ring closure (ring of 4))

**CCSC(C)SCCl**
CCSCC.S=CCl	295 ± 9	+97 ± 2
C=CSCCl.CCS	297 ± 9	+111 ± 2
C=C.CC(S)SCCl	339 ± 3	+111 ± 2  (loss of ethylene)
CCSSC(C)CCl	342 ± 2	-42 ± 2

**CCN/C(S)=C(\C)CC**
CC[NH2+]/C([S-])=C(\C)CC	114 ± 3	+58 ± 3  ([1,3] hydrogen shift)
C.C=C(C)C(=S)NCC	243 ± 3	-5 ± 3  (loss of methane)

**CNNC(C)C(=O)C(N)N**
CC=N.CNC(=O)C(N)N	229 ± 3	-105 ± 3
CNN[C@H](C)[C@]1(O)N[C@@H]1N	279 ± 3	+80 ± 3

**C[C@](N)(O)[C@H](N)Br**
CC(N)(O)C=[NH2+].[Br-]	80 ± 2	+54 ± 2  (dissociation)
CC(=O)C(N)Br.N	192 ± 2	+52 ± 2  (loss of ammonia)
CC(=N)C(N)Br.O	265 ± 2	+67 ± 2  (loss of water)
C=C(N)C(N)Br.O	271 ± 2	+83 ± 2  (loss of water)

**C=CC(CC)C(O)O**
C/C=C/CC.O=CO	171 ± 1	-9 ± 1  (loss of formic acid)
C=CC(C=O)CC.O	193 ± 1	+38 ± 1  (loss of water)
C/C=C/C(O)O.C=C	254 ± 1	+99 ± 1  (loss of ethylene)
C/C=C\C(O)O.C=C	258 ± 1	+106 ± 1  (loss of ethylene)
CC[C@H]1[C@H](C)O[C@H]1O	277 ± 1	+13 ± 1
C=C/C(=C/O)CC.O	294 ± 1	+48 ± 1  (loss of water)
CC[C@H]1CCO[C@@H]1O	305 ± 1	-47 ± 1
C[C@H]1[C@@H](C)[C@@H]1C(O)O	336 ± 9	+9 ± 1
C=CCCC.O=CO	339 ± 1	0 ± 1  (loss of formic acid)

**CN1[C@H]2SSC(=O)O[C@@]21N**
C/N=C/C1(N)OC(=O)SS1	70 ± 3	-198 ± 3

**C/C=C/C1=NCC1**
C=NC(=C)/C=C/C	154 ± 2	-3 ± 2  (ring opening)
C=C/C=C1/CCN1	291 ± 2	+23 ± 2  ([1,5] hydrogen shift)
CC/C=C1/CC=N1	346 ± 2	+28 ± 2  ([1,5] hydrogen shift)